Calculated barriers (gas phase, electronic energies; from a machine-learned potential)

{
 "reactant": "COCC(C)(N)O",
 "reactions_kcal_mol": [
  {
   "product": "COCC(C)=O.N",
   "barrier": 41.2,
   "error": 0.5,
   "type": "loss of ammonia"
  },
  {
   "product": "CO/C=C(/C)N.O",
   "barrier": 57.0,
   "error": 0.5,
   "type": "loss of water"
  },
  {
   "product": "COCC(C)=N.O",
   "barrier": 57.1,
   "error": 0.5,
   "type": "loss of water"
  },
  {
   "product": "C.COCC(N)=O",
   "barrier": 81.2,
   "error": 0.5,
   "type": "loss of methane"
  },
  {
   "product": "COC(C)(N)CO",
   "barrier": 87.1,
   "error": 0.5
  },
  {
   "product": "C.COCC(=N)O",
   "barrier": 97.2,
   "error": 0.5,
   "type": "loss of methane"
  }
 ]
}
{
 "reactant": "NC(O)(C=O)CCc1ccccc1",
 "reactions_kcal_mol": [
  {
   "product": "N=C(O)C(O)CCc1ccccc1",
   "barrier": 45.7,
   "error": 0.9
  },
  {
   "product": "N=C(C=O)CCc1ccccc1.O",
   "barrier": 60.8,
   "error": 0.9,
   "type": "loss of water"
  },
  {
   "product": "N=C(O)CCc1ccccc1.[C-]#[O+].[H][H]",
   "barrier": 73.0,
   "error": 1.0
  },
  {
   "product": "N[C@]1(C=O)CC[C@]2(C=CC=CC2)O1",
   "barrier": 74.7,
   "error": 0.9
  },
  {
   "product": "O=C[C@]1(O)CC[C@]2(C=CC=CC2)N1",
   "barrier": 77.6,
   "error": 0.9
  }
 ]
}
{
 "reactant": "COc1ccc(C(N)(O)CC(=O)O)cc1",
 "reactions_kcal_mol": [
  {
   "product": "C=C(O)O.COc1ccc(C(N)=O)cc1",
   "barrier": 34.8,
   "error": 1.1
  },
  {
   "product": "COc1ccc(C(=O)CC(=O)O)cc1.N",
   "barrier": 36.3,
   "error": 1.1,
   "type": "loss of ammonia"
  },
  {
   "product": "COc1ccc(C(=N)CC(=O)O)cc1.O",
   "barrier": 55.9,
   "error": 1.1,
   "type": "loss of water"
  }
 ]
}
{
 "reactant": "COc1ccc(C(N)(O)CCO)cc1",
 "reactions_kcal_mol": [
  {
   "product": "COc1ccc(C(=O)CCO)cc1.N",
   "barrier": 40.7,
   "error": 1.0,
   "type": "loss of ammonia"
  },
  {
   "product": "C=O.COc1ccc(C(C)(N)O)cc1",
   "barrier": 96.3,
   "error": 1.0,
   "type": "loss of formaldehyde"
  }
 ]
}
{
 "reactant": "CCC(N)(O)CC(F)F",
 "reactions_kcal_mol": [
  {
   "product": "CCC(=O)CC(F)F.N",
   "barrier": 42.9,
   "error": 0.6,
   "type": "loss of ammonia"
  },
  {
   "product": "CCC(=N)CC(F)F.O",
   "barrier": 52.4,
   "error": 0.6,
   "type": "loss of water"
  },
  {
   "product": "C/C=C(\\N)CC(F)F.O",
   "barrier": 63.9,
   "error": 0.7,
   "type": "loss of water"
  },
  {
   "product": "CC/C(O)=C/C(F)F.N",
   "barrier": 69.1,
   "error": 0.6,
   "type": "loss of ammonia"
  },
  {
   "product": "CC(F)F.CCC(N)=O",
   "barrier": 71.2,
   "error": 0.6
  },
  {
   "product": "CC.NC(=O)CC(F)F",
   "barrier": 81.2,
   "error": 0.7,
   "type": "loss of ethane"
  },
  {
   "product": "C/C=C(\\O)CC(F)F.N",
   "barrier": 82.1,
   "error": 0.6,
   "type": "loss of ammonia"
  },
  {
   "product": "CC(F)F.CCC(=N)O",
   "barrier": 86.2,
   "error": 0.6
  }
 ]
}
{
 "reactant": "C=C(C)CC(N)(O)C1CC1",
 "reactions_kcal_mol": [
  {
   "product": "C=C(C)CC(=O)C1CC1.N",
   "barrier": 39.2,
   "error": 0.7,
   "type": "loss of ammonia"
  },
  {
   "product": "C=C(C)C.NC(=O)C1CC1",
   "barrier": 43.9,
   "error": 0.7
  },
  {
   "product": "C=C(C)C.N=C(O)C1CC1",
   "barrier": 48.2,
   "error": 0.7
  },
  {
   "product": "C=C(C)CC(=N)C1CC1.O",
   "barrier": 53.4,
   "error": 0.7,
   "type": "loss of water"
  },
  {
   "product": "C=C(C)CC(N)=C1CC1.O",
   "barrier": 56.6,
   "error": 0.7,
   "type": "loss of water"
  }
 ]
}
{
 "reactant": "NC(O)(CC(F)(F)F)C(F)F",
 "reactions_kcal_mol": [
  {
   "product": "N.O=C(CC(F)(F)F)C(F)F",
   "barrier": 40.0,
   "error": 0.8,
   "type": "loss of ammonia"
  },
  {
   "product": "N/C(=C/C(F)(F)F)C(F)F.O",
   "barrier": 61.4,
   "error": 0.8,
   "type": "loss of water"
  },
  {
   "product": "N=C(CC(F)(F)F)C(F)F.O",
   "barrier": 62.5,
   "error": 0.8,
   "type": "loss of water"
  },
  {
   "product": "[NH3+]C(O)([CH-]C(F)(F)F)C(F)F",
   "barrier": 65.8,
   "error": 0.8,
   "type": "[1,3] hydrogen shift"
  },
  {
   "product": "N.O/C(=C/C(F)(F)F)C(F)F",
   "barrier": 67.6,
   "error": 0.8,
   "type": "loss of ammonia"
  },
  {
   "product": "NC(CC(F)(F)F)=C(F)F.O",
   "barrier": 67.7,
   "error": 0.8,
   "type": "loss of water"
  },
  {
   "product": "CC(F)(F)F.NC(=O)C(F)F",
   "barrier": 71.4,
   "error": 0.8
  },
  {
   "product": "F.NC(O)(C=C(F)F)C(F)F",
   "barrier": 76.2,
   "error": 0.8,
   "type": "loss of hydrogen fluoride"
  }
 ]
}
{
 "reactant": "Nc1ccc(CC(N)(O)[SiH3])cc1",
 "reactions_kcal_mol": [
  {
   "product": "N.Nc1ccc(CC(=O)[SiH3])cc1",
   "barrier": 38.8,
   "error": 0.8,
   "type": "loss of ammonia"
  },
  {
   "product": "N=C([SiH3])Cc1ccc(N)cc1.O",
   "barrier": 53.9,
   "error": 0.8,
   "type": "loss of water"
  },
  {
   "product": "NC1=C[C@H]2[SiH2][C@](N)(O)CC2=CC1",
   "barrier": 61.2,
   "error": 0.8
  },
  {
   "product": "NC1=CCC2=C[C@H]1[SiH2][C@@](N)(O)C2",
   "barrier": 70.1,
   "error": 0.8
  }
 ]
}
{
 "reactant": "C=C(C)C(N)(O)Cc1ccc(C#N)cc1",
 "reactions_kcal_mol": [
  {
   "product": "C=C(C)C(=O)Cc1ccc(C#N)cc1.N",
   "barrier": 38.9,
   "error": 1.1,
   "type": "loss of ammonia"
  },
  {
   "product": "C=C(C)C(=N)Cc1ccc(C#N)cc1.O",
   "barrier": 53.8,
   "error": 1.1,
   "type": "loss of water"
  }
 ]
}
{
 "reactant": "CSC(N)(O)Cc1ccc(C)cc1",
 "reactions_kcal_mol": [
  {
   "product": "CS.Cc1ccc(CC(N)=O)cc1",
   "barrier": 34.4,
   "error": 0.9,
   "type": "loss of methanethiol"
  },
  {
   "product": "CSC(=O)Cc1ccc(C)cc1.N",
   "barrier": 39.4,
   "error": 0.9,
   "type": "loss of ammonia"
  },
  {
   "product": "CSC(=N)Cc1ccc(C)cc1.O",
   "barrier": 54.8,
   "error": 0.9,
   "type": "loss of water"
  },
  {
   "product": "CS/C(N)=C/c1ccc(C)cc1.O",
   "barrier": 59.4,
   "error": 0.9,
   "type": "loss of water"
  },
  {
   "product": "CSC(N)=O.Cc1ccc(C)cc1",
   "barrier": 77.5,
   "error": 0.9
  },
  {
   "product": "CS[C@]1(O)C[C@H]2C=CC(C)=C[C@@H]2N1",
   "barrier": 93.2,
   "error": 0.9
  }
 ]
}
{
 "reactant": "C#CCC(N)(O)C[Si](C)(C)C",
 "reactions_kcal_mol": [
  {
   "product": "C=C=C.C[Si](C)(C)CC(N)=O",
   "barrier": 45.1,
   "error": 0.8
  },
  {
   "product": "C=C=C.C[Si](C)(C)CC(=N)O",
   "barrier": 49.9,
   "error": 0.8
  },
  {
   "product": "C#CCC(=N)C[Si](C)(C)C.O",
   "barrier": 52.6,
   "error": 0.8,
   "type": "loss of water"
  },
  {
   "product": "C#CC.C[Si](C)(C)CC(N)=O",
   "barrier": 63.6,
   "error": 0.8
  },
  {
   "product": "C#CCC(N)=O.C[Si](C)(C)C",
   "barrier": 72.8,
   "error": 0.8
  },
  {
   "product": "C=C1CC(N)(C[Si](C)(C)C)O1",
   "barrier": 80.0,
   "error": 0.9
  }
 ]
}
{
 "reactant": "COCC(N)(O)C[N+](=O)[O-]",
 "reactions_kcal_mol": [
  {
   "product": "C=[N+]([O-])O.COCC(N)=O",
   "barrier": 30.9,
   "error": 0.7
  },
  {
   "product": "COCC(N)(O)CON=O",
   "barrier": 66.4,
   "error": 0.7,
   "type": "[1,2] shift of a group"
  },
  {
   "product": "COCC(=O)CN(O)ON",
   "barrier": 67.6,
   "error": 0.7
  },
  {
   "product": "COCC(N)(O)/C=[N+](/[O-])O",
   "barrier": 69.6,
   "error": 0.7,
   "type": "[1,3] hydrogen shift"
  },
  {
   "product": "COCC(N)(O)/C=[N+](\\[O-])O",
   "barrier": 71.6,
   "error": 0.7,
   "type": "[1,3] hydrogen shift"
  }
 ]
}